Isomers by computed energy, kcal/mol (electronic energies, gas phase; best shapes found; ±0.5 kcal/mol)

C/C(=C\F)C(=O)CBr  0.0
C=C(OC)/C(Br)=C\F  27.1
COC(=C=CF)CBr  38.2
COC1(Br)C/C1=C\F  46.0

---

C=CCC(=O)C=N  0.0
C[C@@H]1C[C@@]12C=NO2  54.6
C[C@@H]1C[C@]12C=NO2  54.7
C=CCC1=CNO1  59.2
C=CCC1[C]NO1  86.9